Calculated reaction path (gas phase, electronic energies; ±0.6 kcal/mol)

NN([SiH3])C#CCS → NN([SiH3])[C]C1CS1

15
reactant, positions in Å
N -1.09 -1.94 -0.45
N -0.19 -0.91 -0.88
Si 0.35 -1.10 -2.51
C 0.15 0.04 0.00
C 0.45 0.88 0.83
C 0.76 1.91 1.81
S -0.44 1.95 3.18
H -1.95 -1.49 -0.13
H -0.68 -2.40 0.35
H 1.05 -2.39 -2.67
H 1.26 0.03 -2.77
H -0.80 -1.07 -3.44
H 0.81 2.89 1.34
H 1.72 1.72 2.29
H -1.51 2.18 2.42

15
transition state, 44 kcal/mol above the reactant
N -1.04 -1.53 -0.03
N -0.15 -0.69 -0.79
Si 0.07 -1.26 -2.44
C 0.38 0.38 -0.25
C 0.25 1.30 0.65
C 0.92 1.85 1.84
S -0.61 1.51 2.82
H -1.79 -0.94 0.31
H -0.53 -1.84 0.79
H 0.64 -2.62 -2.39
H 0.99 -0.31 -3.08
H -1.24 -1.28 -3.11
H 1.12 2.91 1.78
H 1.79 1.29 2.18
H -0.92 1.52 1.08

15
product, +11 kcal/mol relative to the reactant
N -1.67 -0.69 -0.18
N -0.31 -0.52 -0.71
Si -0.06 -1.60 -2.08
C 0.64 0.23 -0.21
C 0.26 1.04 0.97
C 1.32 1.84 1.60
S 0.98 0.30 2.48
H -2.17 0.17 -0.33
H -1.58 -0.83 0.82
H -0.24 -2.98 -1.61
H 1.29 -1.37 -2.61
H -1.09 -1.27 -3.08
H 1.03 2.74 2.13
H 2.27 1.86 1.08
H -0.76 1.38 1.11

Bond lengths, start to saddle to product (Å; atoms in order): S7–H15 1.34, 1.77, 2.47; C5–S7 2.74, 2.34, 1.83; C5–H15 2.84, 1.27, 1.09


CC(N)[Si](C)(C)CO → CC[Si@](C)(O)[C@H](C)N

23
reactant, positions in Å
C 0.69 1.97 0.63
C 0.65 0.47 0.96
N 1.98 -0.13 1.14
Si -0.27 -0.57 -0.32
C -0.59 -2.27 0.38
C 0.74 -0.66 -1.89
C -1.91 0.29 -0.70
O -2.69 0.52 0.49
H 1.19 2.14 -0.32
H 1.23 2.52 1.40
H -0.31 2.40 0.55
H 0.12 0.34 1.90
H 2.54 0.01 0.31
H 2.48 0.34 1.89
H 0.33 -2.69 0.78
H -0.98 -2.94 -0.39
H -1.33 -2.21 1.18
H 1.68 -1.19 -1.72
H 0.99 0.34 -2.27
H 0.21 -1.19 -2.68
H -2.53 -0.36 -1.33
H -1.78 1.22 -1.25
H -2.18 1.08 1.08

23
transition state, 67 kcal/mol above the reactant
C 0.56 2.04 0.68
C 0.61 0.56 1.04
N 1.96 -0.01 1.02
Si -0.58 -0.48 -0.02
C -0.75 -2.29 0.36
C 0.69 -0.71 -1.65
C -1.58 0.30 -1.30
O -2.14 0.06 0.80
H 0.90 2.20 -0.35
H 1.22 2.62 1.33
H -0.44 2.46 0.77
H 0.25 0.44 2.07
H 2.37 0.09 0.10
H 2.56 0.50 1.66
H 0.23 -2.74 0.50
H -1.23 -2.81 -0.48
H -1.35 -2.46 1.25
H 1.44 -1.38 -1.21
H 1.19 0.21 -1.99
H 0.27 -1.22 -2.52
H -2.29 -0.24 -1.91
H -1.49 1.35 -1.56
H -2.13 0.92 1.23

23
product, -39 kcal/mol relative to the reactant
C 0.44 2.07 0.99
C 0.52 0.56 1.22
N 1.84 -0.02 0.92
Si -0.83 -0.41 0.32
C -0.68 -2.21 0.72
C 0.51 -0.48 -2.26
C -0.79 -0.10 -1.53
O -2.30 0.07 0.90
H 0.61 2.31 -0.06
H 1.19 2.60 1.58
H -0.54 2.46 1.27
H 0.33 0.36 2.28
H 2.11 0.18 -0.03
H 2.55 0.39 1.51
H 0.32 -2.59 0.47
H -1.42 -2.80 0.18
H -0.84 -2.37 1.79
H 0.83 -1.49 -2.00
H 1.32 0.20 -2.00
H 0.39 -0.43 -3.34
H -1.62 -0.67 -1.95
H -1.02 0.95 -1.72
H -2.66 0.88 0.57

Changing bonds at start, saddle and product (Å; atoms numbered as listed): Si4–C6 1.87, 2.08, 2.90; C7–O8 1.44, 2.19, 2.87; Si4–O8 2.78, 1.85, 1.65; C6–C7 3.06, 2.51, 1.53


C=[N+]([O-])[O-].FC(F)CS → C=[N+]([O-])O.FC(F)C[S-] (hydrogen transfer between molecules)

15
reactant, positions in Å
C 0.76 -0.39 0.69
S 1.83 0.35 -0.57
C 1.47 -0.66 1.99
F 2.51 -1.53 1.81
F 1.99 0.46 2.54
H 0.35 -1.34 0.34
H -0.08 0.28 0.88
H 0.81 1.16 -1.00
H 0.80 -1.11 2.72
C -1.82 0.04 -2.01
N -1.65 0.85 -0.98
O -2.25 0.66 0.13
O -0.82 1.85 -1.09
H -1.28 0.25 -2.91
H -2.51 -0.78 -1.87

15
transition state, 1 kcal/mol above the reactant
C 0.73 -0.44 0.75
S 1.64 0.33 -0.61
C 1.54 -0.70 1.99
F 2.59 -1.55 1.74
F 2.08 0.43 2.51
H 0.31 -1.40 0.45
H -0.10 0.20 1.03
H 0.41 1.20 -0.93
H 0.94 -1.16 2.78
C -1.70 0.06 -2.04
N -1.69 0.92 -1.05
O -2.53 0.91 -0.11
O -0.73 1.84 -1.03
H -0.93 0.15 -2.78
H -2.45 -0.70 -2.02

15
product, -2 kcal/mol relative to the reactant
C 0.95 -0.56 0.63
S 1.47 0.39 -0.83
C 2.03 -0.84 1.64
F 3.05 -1.57 1.13
F 2.58 0.30 2.15
H 0.56 -1.54 0.34
H 0.16 -0.04 1.17
H -0.21 1.42 -0.76
H 1.64 -1.40 2.50
C -1.92 -0.00 -1.51
N -2.15 1.17 -0.98
O -3.27 1.68 -0.76
O -1.09 1.96 -0.62
H -0.90 -0.31 -1.65
H -2.80 -0.57 -1.77

Changing bonds at start, saddle and product (Å; atoms numbered as listed): S2–H8 1.37, 1.54, 1.98; H8–O13 1.77, 1.31, 1.03